Lowest calculated barriers found (gas phase, electronic energies; products apart; closed-shell steps only; machine-learned potential)

From CO/C=C1\NC=CC1O
1. CO/C=C1/C=CC=N1.O; activation energy 2.67 ± 0.03 eV; reaction energy -0.22 ± 0.03 eV  (loss of water)
2. CO/C=C\N/C=C\C=O; activation energy 2.77 ± 0.03 eV; reaction energy -0.20 ± 0.03 eV
3. COCC1=NC=CC1O; activation energy 3.50 ± 0.03 eV; reaction energy 0.01 ± 0.03 eV
4. C=CN/C(C=O)=C\OC; activation energy 3.68 ± 0.09 eV; reaction energy 0.22 ± 0.03 eV

From CC1C=C(O)C(F)=C1Cl
1. CC1=C(Cl)C(F)=C(O)C1; activation energy 1.55 ± 0.03 eV; reaction energy -0.04 ± 0.03 eV  ([1,5] hydrogen shift)
2. CC1=CC(O)=C(F)C1Cl; activation energy 1.65 ± 0.03 eV; reaction energy 0.05 ± 0.03 eV  ([1,5] hydrogen shift)
3. CC1(Cl)C=CC(O)=C1F; activation energy 2.27 ± 0.03 eV; reaction energy 0.09 ± 0.03 eV  ([1,5] shift of a group)
4. CC1CC(=O)C(F)=C1Cl; activation energy 2.77 ± 0.03 eV; reaction energy -0.57 ± 0.03 eV  ([1,3] hydrogen shift)
5. OC1=C(F)[C@@]2(Cl)C[C@H]2C1; activation energy 3.24 ± 0.03 eV; reaction energy 0.46 ± 0.03 eV

From C#C/C(=C1/NS1)[C-]1C2=C[S+]21
1. C#C/C(C1=C=CS1)=C1/NS1; activation energy 0.07 ± 0.09 eV; reaction energy -0.49 ± 0.09 eV  (ring opening)
2. C#C/C(C#CC=S)=C1/NS1; activation energy 0.12 ± 0.03 eV; reaction energy -2.82 ± 0.03 eV
3. C#CC(=S)/C(C#C)=C1\NS1; activation energy 0.47 ± 0.09 eV; reaction energy -2.92 ± 0.03 eV
4. N=C1SC=[C-]/C1=C1/C2=C[S+]21; activation energy 1.17 ± 0.03 eV; reaction energy -0.55 ± 0.09 eV  ([1,5] shift of a group)
5. N=C1SC=C=C1C1=C=CS1; activation energy 1.21 ± 0.03 eV; reaction energy -1.97 ± 0.09 eV

From NOC(COCO)C(=O)Br
1. Br.O=C1NOC1COCO; activation energy 1.36 ± 0.03 eV; reaction energy 0.73 ± 0.03 eV  (loss of hydrogen bromide)
2. C=O.NOC(CO)C(=O)Br; activation energy 2.18 ± 0.03 eV; reaction energy 0.65 ± 0.03 eV  (loss of formaldehyde)
3. N.O=C(Br)C(=O)COCO; activation energy 2.29 ± 0.03 eV; reaction energy -1.19 ± 0.03 eV  (loss of ammonia)
4. C=C(ON)C(=O)Br.OCO; activation energy 2.66 ± 0.03 eV; reaction energy 0.58 ± 0.03 eV
5. NO/C(COCO)=C(/O)Br; activation energy 3.59 ± 0.03 eV; reaction energy 0.72 ± 0.03 eV  ([1,3] hydrogen shift)

From NC(=C=O)C#CS
1. NC1=C(C=S)C1=O; activation energy 1.76 ± 0.02 eV; reaction energy -0.53 ± 0.02 eV
2. N=C1C=C(S)C1=O; activation energy 3.56 ± 0.09 eV; reaction energy -1.24 ± 0.02 eV

From CCC(N)(F)SC
1. CCC(=N)SC.F; activation energy 1.66 ± 0.02 eV; reaction energy 0.40 ± 0.02 eV  (loss of hydrogen fluoride)
2. CCC(=N)F.CS; activation energy 2.22 ± 0.02 eV; reaction energy 0.65 ± 0.02 eV  (loss of methanethiol)
3. C/C=C(\N)F.CS; activation energy 2.63 ± 0.02 eV; reaction energy 1.12 ± 0.02 eV  (loss of methanethiol)
4. C/C=C(/N)F.CS; activation energy 2.65 ± 0.02 eV; reaction energy 1.10 ± 0.02 eV  (loss of methanethiol)
5. CCC(F)([S-])[NH2+]C; activation energy 3.21 ± 0.02 eV; reaction energy 1.07 ± 0.02 eV  ([1,3] shift of a group)
6. CCC(N)=S.CF; activation energy 3.47 ± 0.02 eV; reaction energy 0.57 ± 0.02 eV  (loss of fluoromethane)
7. CC.CSC(=N)F; activation energy 4.56 ± 0.02 eV; reaction energy 0.70 ± 0.02 eV  (loss of ethane)

From O[C@@]12CCC[C@H]1SNC=C2F
1. FC1=C2CCCC2SN=C1.O; activation energy 2.37 ± 0.03 eV; reaction energy -0.01 ± 0.03 eV  (loss of water)
2. FC1=CNSC2CCC=C12.O; activation energy 2.83 ± 0.03 eV; reaction energy 0.32 ± 0.03 eV  (loss of water)
3. F[C@@]12CNS[C@@H]3CCC[C@]31O2; activation energy 3.31 ± 0.03 eV; reaction energy 0.22 ± 0.03 eV
4. CCCC1SNC=C(F)C1=O; activation energy 3.93 ± 0.03 eV; reaction energy -0.02 ± 0.03 eV

From CC#CCC(C)NO
1. CC#CCC(C)[NH2+][O-]; activation energy 2.14 ± 0.02 eV; reaction energy 0.84 ± 0.02 eV  ([1,2] hydrogen shift)
2. CC#CCC(C)=N.O; activation energy 2.77 ± 0.02 eV; reaction energy -1.14 ± 0.02 eV  (loss of water)
3. CC#CCC(O)NC; activation energy 3.73 ± 0.02 eV; reaction energy -1.18 ± 0.02 eV